Computed reactions, easiest found (electronic energies, gas phase; relative to separate molecules; products apart, ions in contact)

From C=NC1CC1C1=C2[CH-][N+]21C

| product | barrier (kcal/mol) | reaction energy (kcal/mol) | kind |
|---|---|---|---|
| C=N[C@H]1C[C@H]1C1=C=CN1C | 5.2 ± 2.2 | -10.3 ± 2.1 | ring opening |
| C=N[C@H]1C[C@H]1C#C/C=N/C | 10.9 ± 0.7 | -88.3 ± 0.7 |  |
| C#C/C(=N/C)[C@H]1C[C@H]1N=C | 15.0 ± 0.7 | -85.5 ± 0.7 |  |

---

From CC(=O)C1=C(C)[SiH2]CPC1

| product | barrier (kcal/mol) | reaction energy (kcal/mol) | kind |
|---|---|---|---|
| C=C1[SiH2]CPC/C1=C(\C)O | 32.5 ± 0.7 | +6.5 ± 0.7 | [1,5] hydrogen shift |
| C/C(O)=C1/[C@H]2PC[SiH2][C@@]12C | 58.3 ± 0.8 | +20.5 ± 0.7 |  |
| C=PC/C(C(C)=O)=C(/C)[SiH3] | 65.3 ± 0.7 | +30.2 ± 0.7 |  |
| CC(=O)[C@]12CPC[Si@H]1[C@@H]2C | 72.9 ± 0.7 | +9.6 ± 0.7 |  |

---

From FC1=C(Cl)NCO1

| product | barrier (kcal/mol) | reaction energy (kcal/mol) | kind |
|---|---|---|---|
| C=[NH+]/C(Cl)=C(\[O-])F | 16.6 ± 0.5 | -9.4 ± 0.5 | ring opening |
| C=[O+][C-](F)C(=N)Cl | 50.4 ± 0.5 | +41.7 ± 0.5 | ring opening |
| FC1OC=[NH+][C-]1Cl | 63.0 ± 0.6 | +17.8 ± 0.5 | hydrogen shift |
| FC1(Cl)C=NCO1 | 75.6 ± 0.5 | -20.9 ± 0.5 |  |

---

From O=C(Cl)CCl.[CH2-][S+](C)C

| product | barrier (kcal/mol) | reaction energy (kcal/mol) | kind |
|---|---|---|---|
| C[S+](C)C.[O-]/C(Cl)=C\Cl | 3.4 ± 0.6 | -13.7 ± 0.6 | hydrogen transfer between molecules |
| CC(=O)CCl.[CH2-][S+](C)Cl | 45.9 ± 0.6 | -21.0 ± 0.6 |  |